[1,3] hydrogen shift, calculated barrier and reaction energy (gas phase, no zero-point energy; closed-shell steps only; from a machine-learned potential)

(barrier, reaction energy; kJ/mol)
CS(=O)CC(=O)CCO | C[S+](O)/C=C(/[O-])CCO | 185 ± 3 | 72 ± 3
CC/N=C(/CC)C(C)NC | C/C=C(\NCC)C(C)NC | 279 ± 3 | 13 ± 3
CSC(O)CC(=O)CCF | CSC(O)C/C(O)=C/CF | 290 ± 3 | 37 ± 3
COC(=O)C(O)CC(C)=O | C=C(O)CC(O)C(=O)OC | 296 ± 2 | 37 ± 2
CP(C)CC(=O)CC(O)C(N)=O | CP(C)CC(=O)C/C(O)=C(/N)O | 303 ± 4 | 100 ± 4
C/C=N/C(=C\OC)N=O | C=CN/C(=C\OC)N=O | 305 ± 3 | -1 ± 3